Calculated relative energies of isomers, kcal/mol (electronic energies, gas phase; best shapes found; ±0.6 kcal/mol)

| isomer | energy |
|---|---|
| CCC(C)C(=O)CCl | 0.0 |
| CCCCC(=O)CCl | 0.6 |
| C[C@H]1CC[C@@]1(O)CCl | 11.0 |